Loss of isocyanic acid: 5 computed examples (electronic energies, gas phase; products apart; closed-shell steps only; from a machine-learned potential, ±0.02 eV)

(barrier, reaction energy; eV)
CN=C=C(C)OC#N>>C=C=C=NC.N=C=O  1.80  -0.01
O=C1CNC(=O)S1>>N=C=O.S=C1CO1  3.21  +2.54
CCCC(Cl)N=C=O>>CC/C=C/Cl.N=C=O  3.16  +0.79
NC(=O)C1=C(F)C1>>FC1=CC1.N=C=O  3.09  +0.75
N#CO[C@@H]1CC(Br)=N[C@H]1F>>FC1=CCC(Br)=N1.N=C=O  1.91  -0.47